Easiest reactions found, calculated (electronic energies, gas phase; relative to separate molecules; products apart, ions in contact; closed-shell steps only; from a machine-learned potential)

Reactant: CNCOCSCCl
Product: C=NC.OCSCCl
Barrier: 49.4 ± 0.6 kcal/mol
Reaction energy: 12.9 ± 0.6 kcal/mol

Reactant: CNCOCSCCl
Product: C=S.CNCOCCl
Barrier: 55.3 ± 0.6 kcal/mol
Reaction energy: 21.5 ± 0.6 kcal/mol

Reactant: CNCOCSCCl
Product: C=N.COCSCCl
Barrier: 88.1 ± 0.6 kcal/mol
Reaction energy: 19.0 ± 0.6 kcal/mol

Reactant: C#C[C@@H]1PO[C@H]1OC
Product: C#C/C=C/OC.O=P
Barrier: 32.0 ± 0.6 kcal/mol
Reaction energy: 20.5 ± 0.6 kcal/mol

Reactant: C#C[C@@H]1PO[C@H]1OC
Product: COC1C=C=CPO1
Barrier: 44.2 ± 2.1 kcal/mol
Reaction energy: 1.5 ± 0.6 kcal/mol

Reactant: C#C[C@@H]1PO[C@H]1OC
Product: C#CC(C=O)POC
Barrier: 55.3 ± 0.6 kcal/mol
Reaction energy: -6.9 ± 0.6 kcal/mol

Reactant: C#C[C@@H]1PO[C@H]1OC
Product: C#CC(P)C(=O)OC
Barrier: 72.5 ± 0.6 kcal/mol
Reaction energy: -14.0 ± 0.6 kcal/mol

Reactant: C#C[C@@H]1PO[C@H]1OC
Product: C#C/C(=C\OC)PO
Barrier: 73.3 ± 0.6 kcal/mol
Reaction energy: -5.4 ± 0.6 kcal/mol

Reactant: C#C[C@@H]1PO[C@H]1OC
Product: C=C1[C@H]2[C@H](OC)OP12
Barrier: 74.3 ± 0.6 kcal/mol
Reaction energy: -8.7 ± 0.6 kcal/mol

Reactant: CC(C)Br
Product: Br.C=CC
Barrier: 53.9 ± 0.3 kcal/mol
Reaction energy: 23.6 ± 0.3 kcal/mol

Reactant: CC(C)Br
Product: CCCBr
Barrier: 70.1 ± 0.3 kcal/mol
Reaction energy: 2.4 ± 0.3 kcal/mol

Reactant: CC(C)Br
Product: C=CCBr.[H][H]
Barrier: 114.9 ± 2.0 kcal/mol
Reaction energy: 40.4 ± 0.3 kcal/mol

Reactant: CC(C)Br
Product: BrC1CC1.[H][H]
Barrier: 117.4 ± 2.0 kcal/mol
Reaction energy: 48.4 ± 0.3 kcal/mol

Reactant: NN/C=N/CO.S=CCl
Product: NN/C=N/COC(S)Cl
Barrier: 25.6 ± 0.6 kcal/mol
Reaction energy: -14.9 ± 0.6 kcal/mol

Reactant: NN/C=N/CO.S=CCl
Product: Cl.NN/C=N/COC=S
Barrier: 25.9 ± 0.6 kcal/mol
Reaction energy: -10.9 ± 0.6 kcal/mol

Reactant: NN/C=N/CO.S=CCl
Product: NN[C@@H](/N=C\O)[C@H](S)Cl
Barrier: 27.7 ± 0.6 kcal/mol
Reaction energy: -26.4 ± 0.6 kcal/mol

Reactant: CC1C(N)=NN1C
Product: C/C=C(N)/N=N/C
Barrier: 31.0 ± 0.5 kcal/mol
Reaction energy: -6.8 ± 0.5 kcal/mol

Reactant: CC1C(N)=NN1C
Product: C=NC(C)C(=N)N
Barrier: 40.6 ± 2.1 kcal/mol
Reaction energy: -30.3 ± 0.5 kcal/mol

Reactant: CC1C(N)=NN1C
Product: C/C=C(N)/N=N\C
Barrier: 43.9 ± 0.5 kcal/mol
Reaction energy: 7.5 ± 0.5 kcal/mol

Reactant: CC1C(N)=NN1C
Product: CC1=[N+](C)[N-]C1N
Barrier: 54.0 ± 0.5 kcal/mol
Reaction energy: 30.1 ± 0.5 kcal/mol

Reactant: CC1C(N)=NN1C
Product: CC1C(=N)NN1C
Barrier: 66.5 ± 0.5 kcal/mol
Reaction energy: 1.9 ± 0.5 kcal/mol

Reactant: CCCC#[N+]COC
Product: C=O.C=[N+]=CCCC
Barrier: 31.5 ± 0.6 kcal/mol
Reaction energy: 12.4 ± 0.6 kcal/mol

Reactant: CCCC#[N+]COC
Product: CCC/C=N\C=[O+]/C
Barrier: 59.7 ± 0.6 kcal/mol
Reaction energy: -3.6 ± 0.6 kcal/mol

Reactant: CCCC#[N+]COC
Product: C=O.CCCC#[N+]C
Barrier: 60.5 ± 0.6 kcal/mol
Reaction energy: -2.3 ± 0.6 kcal/mol

Reactant: CCCC#[N+]COC
Product: C=C.C=C=[NH+]COC
Barrier: 61.0 ± 0.6 kcal/mol
Reaction energy: 38.8 ± 0.6 kcal/mol

Reactant: CCCC#[N+]COC
Product: CCC=C=[NH+]COC
Barrier: 88.2 ± 0.6 kcal/mol
Reaction energy: 14.4 ± 0.6 kcal/mol

Reactant: CC/C=C(\S)OCC
Product: CCC=C=S.CCO
Barrier: 37.5 ± 0.6 kcal/mol
Reaction energy: 19.4 ± 0.6 kcal/mol

Reactant: CC/C=C(\S)OCC
Product: C=C.CCCC(=O)S
Barrier: 43.4 ± 0.6 kcal/mol
Reaction energy: -0.1 ± 0.6 kcal/mol

Reactant: CC/C=C(\S)OCC
Product: CCCC(=S)OCC
Barrier: 49.0 ± 0.6 kcal/mol
Reaction energy: -16.3 ± 0.6 kcal/mol

Reactant: CC/C=C(\S)OCC
Product: C/C=C\C(=S)OCC.[H][H]
Barrier: 50.7 ± 0.6 kcal/mol
Reaction energy: 19.4 ± 0.6 kcal/mol

Reactant: CC/C=C(\S)OCC
Product: C.C=CC(=S)OCC
Barrier: 59.9 ± 0.6 kcal/mol
Reaction energy: 3.6 ± 0.6 kcal/mol

Reactant: CC/C=C(\S)OCC
Product: C=C.CC/C=C(/O)S
Barrier: 68.2 ± 0.6 kcal/mol
Reaction energy: 18.3 ± 0.6 kcal/mol

Reactant: CSCC(Br)c1cccs1
Product: Br.CS/C=C/c1cccs1
Barrier: 41.0 ± 0.7 kcal/mol
Reaction energy: 15.2 ± 0.7 kcal/mol

Reactant: CSCC(Br)c1cccs1
Product: CSC(Br)Cc1cccs1
Barrier: 60.8 ± 0.7 kcal/mol
Reaction energy: -1.6 ± 0.7 kcal/mol

Reactant: CSCC(Br)c1cccs1
Product: CSC/C(Br)=C1\C=CCS1
Barrier: 97.4 ± 0.7 kcal/mol
Reaction energy: 12.5 ± 0.7 kcal/mol

Reactant: CC(C)(CCN)NN
Product: CC(C)=CCN.NN
Barrier: 72.8 ± 0.6 kcal/mol
Reaction energy: 21.9 ± 0.6 kcal/mol

Reactant: CC(C)(CCN)NN
Product: CC(C)=NN.CCN
Barrier: 99.0 ± 0.6 kcal/mol
Reaction energy: 9.6 ± 0.6 kcal/mol

Reactant: CC(C)(CCN)NN
Product: C.C/C(CCN)=N\N
Barrier: 101.4 ± 0.6 kcal/mol
Reaction energy: 6.3 ± 0.6 kcal/mol

Reactant: C[C@@]1(N)N[C@@]2(N)O[C@H]21
Product: C[C@@]1(N)NC(=[NH2+])[C@H]1[O-]
Barrier: 8.3 ± 0.6 kcal/mol
Reaction energy: 2.5 ± 0.6 kcal/mol

Reactant: C[C@@]1(N)N[C@@]2(N)O[C@H]21
Product: C[C@@]1(N)N=C(N)[C@H]1O
Barrier: 39.0 ± 0.6 kcal/mol
Reaction energy: -25.1 ± 0.6 kcal/mol

Reactant: COC(=O)CCBr
Product: Br.C=CC(=O)OC
Barrier: 58.5 ± 0.5 kcal/mol
Reaction energy: 20.3 ± 0.5 kcal/mol

Reactant: COC(=O)CCBr
Product: CO/C(O)=C/CBr
Barrier: 72.7 ± 0.5 kcal/mol
Reaction energy: 25.1 ± 0.5 kcal/mol

Reactant: COC(=O)CCBr
Product: C=C.COC(=O)Br
Barrier: 73.3 ± 0.5 kcal/mol
Reaction energy: 30.2 ± 0.5 kcal/mol

Reactant: COC(=O)CCBr
Product: COCCC(=O)Br
Barrier: 75.7 ± 0.7 kcal/mol
Reaction energy: 16.0 ± 0.5 kcal/mol

Reactant: COC(=O)CCBr
Product: C=O.O=CCCBr
Barrier: 81.2 ± 0.5 kcal/mol
Reaction energy: 36.6 ± 0.5 kcal/mol

Reactant: COC(=O)CCBr
Product: C=O.CCC(=O)Br
Barrier: 85.1 ± 0.6 kcal/mol
Reaction energy: 23.7 ± 0.5 kcal/mol

Reactant: COC(=O)CCBr
Product: OC1(CCBr)CO1
Barrier: 92.2 ± 0.5 kcal/mol
Reaction energy: 29.1 ± 0.5 kcal/mol

Reactant: COC(=O)CCBr
Product: C=O.O[C]CCBr
Barrier: 108.3 ± 0.5 kcal/mol
Reaction energy: 90.7 ± 0.5 kcal/mol

Reactant: CN(C)CCBr.[SiH4]
Product: CCN(C)C.[SiH3]Br
Barrier: 69.6 ± 0.6 kcal/mol
Reaction energy: -33.6 ± 0.5 kcal/mol

Reactant: CN(C)CCBr.[SiH4]
Product: CCBr.CN(C)[SiH3]
Barrier: 77.7 ± 0.6 kcal/mol
Reaction energy: -23.5 ± 0.5 kcal/mol

Reactant: CN(C)CCBr.[SiH4]
Product: CN(C)C([SiH3])CBr.[H][H]
Barrier: 79.1 ± 0.5 kcal/mol
Reaction energy: 10.4 ± 0.5 kcal/mol

Reactant: CN(C)CCBr.[SiH4]
Product: CN(C)CC([SiH3])Br.[H][H]
Barrier: 79.7 ± 0.5 kcal/mol
Reaction energy: 5.2 ± 0.5 kcal/mol

Reactant: CN(C)CCBr.[SiH4]
Product: C.CN([SiH3])CCBr
Barrier: 81.0 ± 0.6 kcal/mol
Reaction energy: -26.8 ± 0.5 kcal/mol